Isomers, calculated energies in eV (gas phase, no zero-point energy; best shapes found; from a machine-learned potential, ±0.03 eV)

isomer,energy
C[C@@H]1C[C@@H]2[C@H]1CO[Si@@H]2C,0.00
CCCC(C=C=O)[SiH2]C,1.56
C[SiH2][C@@H]1C[C@@H](C)[C@@H]1C=O,1.61
C[SiH2]/C=C/C(C)/C=C\O,1.77